Calculated reaction energies (gas phase, no zero-point energy; products apart; closed-shell steps only; from a machine-learned potential)

Reactions of C=C(C)N=C=C=S

| product | reaction energy (kcal/mol) | kind |
|---|---|---|
| CC1=NC(=C=S)C1 | -11.2 ± 2.1 | ring closure (ring of 4) |
| CC1=[N+]=C=C([S-])C1 | +21.4 ± 2.1 | ring closure (ring of 5) |
| C#CC.N#CC=S | +3.0 ± 2.1 |  |
| C=C=C.N#CC=S | +4.4 ± 2.1 |  |

Reactions of NC1C=C(Br)OCN1

| product | reaction energy (kcal/mol) | kind |
|---|---|---|
| C=N.N/C=C/C(=O)Br | +5.8 ± 0.6 | retro-[4+2] cycloaddition |
| C=NC(N)CC(=O)Br | -8.2 ± 0.6 |  |
| BrC1=CC=NCO1.N | +10.7 ± 0.6 | loss of ammonia |
| N=C/C=C(/Br)OCN | +11.3 ± 0.6 |  |

Reactions of C/C=C(/OC)C([SiH3])CSC

| product | reaction energy (kcal/mol) | kind |
|---|---|---|
| C=C/C(=C/CSC)OC.[SiH4] | +30.7 ± 0.7 |  |
| C=C/C(=C\CSC)OC.[SiH4] | +29.3 ± 0.7 |  |
| CO[C@@]1(C(C)C)SC[C@@H]1[SiH3] | -3.2 ± 0.7 |  |
| CC#CC([SiH3])CSC.CO | +31.1 ± 0.7 | loss of methanol |